[R]c1ccccn1 with dimethylborane (addition): computed barriers for 6 substituents R (gas phase, no zero-point energy; relative to separate molecules; closed-shell steps only; lowest routes found; ±0.8 kcal/mol)

R = methoxymethyl: CBC.COCc1ccccn1 → COCC1=CC(B(C)C)C=CN1

barrier, kcal/mol
CBC.O=C(O)c1ccccn1 → CB(C)C1C=CNC(C(=O)O)=C1: 60.0
CBC.c1ccncc1 → CB(C)C1C=CNC=C1: 57.8
C#CCc1ccccn1.CBC → C#CCC1=CC(B(C)C)C=CN1: 57.2
C#Cc1ccccn1.CBC → C#CC1=CC(B(C)C)C=CN1: 57.0
CBC.COCc1ccccn1 → COCC1=CC(B(C)C)C=CN1: 57.5
CBC.N#Cc1ccccn1 → CB(C)C1C=CNC(C#N)=C1: 56.1